Computed reactions and their energies (gas phase, electronic energies; closed-shell steps only; machine-learned potential, ±0.7 kcal/mol)

# C[C@@]1([SiH3])CP[C@H]2CCN1S2
  C[C@H]1CP[C@H]2CCN([SiH2]1)S2   reaction energy -26.0 kcal/mol
  CC1([SiH3])CP=CCCN1S   reaction energy 19.8 kcal/mol
  C=C([SiH3])CPC1CCNS1   reaction energy 10.8 kcal/mol
  CCN1SC=PCC1(C)[SiH3]   reaction energy 10.6 kcal/mol